Isomers by computed energy, kcal/mol (gas phase, no zero-point energy; best shapes found; from a machine-learned potential, ±0.7 kcal/mol)

| isomer | energy |
|---|---|
| N#Cc1ccc(/C=C\[O-])cc1 | 0 |
| C=C([O-])c1ccc(C#N)cc1 | 11 |
| CC(=O)c1[c-]cc(C#N)cc1 | 33 |
| N#CCC(=O)c1cc[c-]cc1 | 47 |
| C=C/C(C#N)=C\C=C1C=C/1[O-] | 62 |
| N#CC12C=CC(=C([O-])C1)C=C2 | 75 |

---

| isomer | energy |
|---|---|
| CC(=O)CCS | 0 |
| C/C(O)=C/CS | 9 |
| C/C(O)=C\CS | 12 |
| C=C(O)CCS | 12 |

---

| isomer | energy |
|---|---|
| CCc1cc(N)no1 | 0 |
| CCC#C/C(N)=N\O | 44 |
| CCC#CC(N)N=O | 66 |
| CC=C=C1C(N)N1O | 83 |

---

| isomer | energy |
|---|---|
| C/N=C(/C)C1=CCC(N)N1 | 0 |
| C/N=C(/C)C#CCC(N)N | 23 |
| C=NC(C)=C=CCC(N)N | 30 |
| CC1=C=C(CC(N)N)CN1 | 37 |